Lowest calculated barriers found (gas phase, no zero-point energy; products apart; machine-learned potential)

{"reactant": "C[C@@]1(O)OC(=C=O)[C@@H]1F", "reactions_ev": [{"product": "CC(=O)C(F)C(=O)C=O", "barrier": 1.64, "reaction_energy": -1.23, "error": 0.03}, {"product": "CC(=O)C(F)C(O)=C=O", "barrier": 1.72, "reaction_energy": -0.64, "error": 0.09}, {"product": "CC(=O)O.O=C=C=CF", "barrier": 2.36, "reaction_energy": -0.48, "error": 0.03, "type": "retro-[2+2] cycloaddition"}]}

{"reactant": "C[C@@]12O[C@@H]1[C@H]2C=S", "reactions_ev": [{"product": "CC(=O)C1C=CS1", "barrier": 0.46, "reaction_energy": -2.37, "error": 0.02}, {"product": "CC1(C=O)C=CS1", "barrier": 0.61, "reaction_energy": -2.27, "error": 0.02}, {"product": "CC(=O)/C=C\\C=S", "barrier": 0.71, "reaction_energy": -2.54, "error": 0.02}, {"product": "C/C(C=O)=C/C=S", "barrier": 0.76, "reaction_energy": -2.46, "error": 0.02}]}

{"reactant": "C=NC(C)(C(C)=O)C(N)N", "reactions_ev": [{"product": "C=N/C(C)=C(/C)O.N=CN", "barrier": 1.29, "reaction_energy": 0.56, "error": 0.03}, {"product": "CC(=O)[C@@]1(C)NCN[C@@H]1N", "barrier": 2.18, "reaction_energy": -0.38, "error": 0.03}, {"product": "C=NC(C)(C=N)C(C)=O.N", "barrier": 2.33, "reaction_energy": 0.7, "error": 0.03, "type": "loss of ammonia"}, {"product": "C[C@@H]1OC=N[C@@]1(C)C(N)N", "barrier": 3.59, "reaction_energy": -0.58, "error": 0.03}]}